Calculated reactions (gas phase, electronic energies; reactants and products apart; closed-shell steps only; machine-learned potential)

reactant: CC[CH2:1][C:2](CO)([SiH2]C)[F:3]
product: CC/[CH:1]=[C:2](\CO)[SiH2]C.[FH:3]
bonds: broken C1–H4, C2–F3; formed F3–H4
barrier: 2.16 ± 0.03 eV
reaction energy: 0.47 ± 0.03 eV

reactant: CCC[C:1](CO)([F:2])[SiH2:3]C
product: CCC/[C:1](CO)=[SiH:3]\C.[FH:2]
bonds: broken C1–F2, Si3–H4; formed F2–H4
barrier: 2.97 ± 0.03 eV
reaction energy: 1.31 ± 0.03 eV

reactant: CC[CH2:1][C:2]([SiH2]C)([F:3])[CH2:4][OH:5]
product: CC/[CH:1]=[CH:2]\[SiH2]C.[CH2:4]=[O:5].[FH:3]
bonds: broken C1–H6, C2–F3, C2–C4, O5–H7; formed C2–H6, F3–H7
barrier: 4.26 ± 0.09 eV
reaction energy: 1.33 ± 0.03 eV

* * *

reactant: CC1(C)CCC[CH:1]=[C:2]1[CH2:3][OH:4]
product: CC1(C)CCC[CH2:1][CH:2]1[CH:3]=[O:4]
bonds: broken C3–H5, O4–H6; formed C1–H6, C2–H5
barrier: 2.96 ± 0.02 eV
reaction energy: -0.44 ± 0.02 eV

reactant: CC1(C)[CH2:1][CH2:2][CH2:3]C=[C:4]1CO
product: CC(C)([CH:1]=[CH2:2])[CH:4](C=[CH2:3])CO
bonds: broken C1–H5, C2–C3; formed C4–H5
barrier: 4.12 ± 0.02 eV
reaction energy: 1.03 ± 0.02 eV

* * *

reactant: C=[C:1]1/C(=[C:3](/Cl)CC=S)[O:2]1
product: C=[C:1]1C(=[O:2])[C:3]1(Cl)CC=S
bonds: broken C1–O2; formed C1–C3
barrier: 1.22 ± 0.09 eV
reaction energy: -0.30 ± 0.03 eV

* * *

reactant: C[C:1]1(Cl)C(F)=C[CH2:2]1
product: C/[C:1](Cl)=C(/F)C=[CH2:2]
bonds: broken C1–C2
barrier: 1.57 ± 0.02 eV
reaction energy: -0.31 ± 0.02 eV

reactant: C[C:1]1([Cl:2])C[CH:3]=C1F
product: C[C:1]1=C(F)[CH:3]([Cl:2])C1
bonds: broken C1–Cl2; formed Cl2–C3
barrier: 2.22 ± 0.02 eV
reaction energy: -0.05 ± 0.02 eV

reactant: FC1=CC[C:2]1([CH3:1])[Cl:3]
product: FC1=CC[C:2]1=[CH2:1].[ClH:3]
bonds: broken C1–H4, C2–Cl3; formed Cl3–H4
barrier: 2.36 ± 0.02 eV
reaction energy: 0.88 ± 0.02 eV

reactant: C[C:1]1([Cl:2])C(F)=C[CH2:3]1
product: C[C:1]1=[CH:3]C=C1F.[ClH:2]
bonds: broken C1–Cl2, C3–H4; formed Cl2–H4
barrier: 2.92 ± 0.02 eV
reaction energy: 2.37 ± 0.02 eV

reactant: C[C:1]1(Cl)[CH2:2]C=[C:3]1[F:4]
product: C[C:1](Cl)([C:3]1=C[CH2:2]1)[F:4]
bonds: broken C1–C2, C3–F4; formed C1–F4, C2–C3
barrier: 4.33 ± 0.02 eV
reaction energy: 1.11 ± 0.02 eV

reactant: CC1(Cl)[CH2:1][CH:2]=[C:3]1[F:4]
product: CC1(Cl)[CH2:1]/[C:3]1=[CH:2]/[F:4]
bonds: broken C1–C2, C3–F4; formed C1–C3, C2–F4
barrier: 4.71 ± 0.02 eV
reaction energy: 0.65 ± 0.02 eV

* * *

reactant: CC1=[N:1][CH:2](OC#N)[NH:3]C1
product: CC(C/[N:3]=[CH:2]\OC#N)=[NH:1]
bonds: broken N1–C2, N3–H4; formed N1–H4
barrier: 4.17 ± 0.03 eV
reaction energy: 0.76 ± 0.03 eV

reactant: CC1=[N:1][CH:2](OC#N)[NH:3]C1
product: CC(C/[N:3]=[CH:2]/OC#N)=[NH:1]
bonds: broken N1–C2, N3–H4; formed N1–H4
barrier: 4.30 ± 0.03 eV
reaction energy: 0.72 ± 0.03 eV

* * *

reactant: CCC1=C(C)SC(=[S:1])[NH:2]NC1
product: CCC1=C(C)SC([SH:1])=[N:2]NC1
bonds: broken N2–H3; formed S1–H3
barrier: 1.55 ± 0.03 eV
reaction energy: 0.31 ± 0.03 eV

reactant: CCC1=C(C)S[C:1](=S)NN[CH2:2]1
product: CCC1=C(C)S[CH:1]([S-])N[NH+]=[CH:2]1
bonds: broken C2–H3; formed C1–H3
barrier: 2.17 ± 0.03 eV
reaction energy: 1.39 ± 0.03 eV

reactant: CC[C:1]1=C(C)[S:2][C:3](=S)[NH:4]NC1
product: CC[CH:1](CN[N:4]=[C:3]=S)C(C)=[S:2]
bonds: broken S2–C3, N4–H5; formed C1–H5
barrier: 2.42 ± 0.03 eV
reaction energy: 0.39 ± 0.03 eV

reactant: C[CH2:1]C1=[C:2](C)S[C:3](=[S:4])NNC1
product: C/[CH:1]=C1/CNN[C@:3]2([SH:4])S[C@:2]12C
bonds: broken C1–H5; formed C2–C3, S4–H5
barrier: 2.74 ± 0.03 eV
reaction energy: 0.69 ± 0.03 eV

reactant: CCC1=[C:1]([CH3:2])[S:3]C(=[S:4])NNC1
product: CCC(CNNC(=[S:3])[SH:4])=[C:1]=[CH2:2]
bonds: broken C1–S3, C2–H5; formed S4–H5
barrier: 2.83 ± 0.04 eV
reaction energy: 1.15 ± 0.03 eV

reactant: CC[C:1]1=[C:2](C)SC(=S)N[NH:3]C1
product: CC[C@H:1]1C[N:3]2NC(=S)S[C@@:2]12C
bonds: broken N3–H4; formed C1–H4, C2–N3
barrier: 3.44 ± 0.03 eV
reaction energy: -0.17 ± 0.03 eV

* * *

reactant: C1=[C:2](N=[O:1])[CH:3]([OH:4])OCC1
product: C(CCO[CH:3]=[O:4])=[C:2]=N[OH:1]
bonds: broken C2–C3, O4–H5; formed O1–H5
barrier: 1.83 ± 0.03 eV
reaction energy: 0.04 ± 0.03 eV

reactant: O=NC1=CCC[O:1][CH:2]1[OH:3]
product: O=N/C(=C/CC[OH:1])[CH:2]=[O:3]
bonds: broken O1–C2, O3–H4; formed O1–H4
barrier: 2.13 ± 0.03 eV
reaction energy: 0.41 ± 0.03 eV

reactant: O=NC1=C[CH2:1]CO[CH:2]1[OH:3]
product: O=NC1=[CH:2]OC[CH:1]=C1.[OH2:3]
bonds: broken C1–H4, C2–O3; formed O3–H4
barrier: 2.44 ± 0.03 eV
reaction energy: 0.55 ± 0.03 eV

reactant: O=NC1=[CH:1]C[CH2:2][O:3][CH:4]1O
product: O=N/C([CH2:1]C[CH:2]=[O:3])=[CH:4]/O
bonds: broken C2–H5, O3–C4; formed C1–H5
barrier: 2.90 ± 0.03 eV
reaction energy: 0.02 ± 0.03 eV

reactant: C1=C(N=[O:1])[CH:4]([OH:5])[O:3]C[CH2:2]1
product: C(/C(=N/[OH:1])[CH:4]=[O:5])=[CH:2]/C[OH:3]
bonds: broken C2–H6, O3–C4, O5–H7; formed O1–H7, O3–H6
barrier: 2.98 ± 0.03 eV
reaction energy: -0.09 ± 0.03 eV

reactant: OC1OC[CH2:2]C=C1N=[O:1]
product: OC1OC[CH:2]=C/C1=N/[OH:1]
bonds: broken C2–H3; formed O1–H3
barrier: 3.51 ± 0.03 eV
reaction energy: -0.62 ± 0.03 eV

* * *

reactant: C1O[N:4]=C([CH3:3])S1.O=C[C:1](CO)=[O:2]
product: O=C[C:1](CO)([OH:2])[N:4]1OCSC1=[CH2:3]
bonds: broken C3–H5; formed C1–N4, O2–H5
barrier: 1.32 ± 0.04 eV
reaction energy: 0.19 ± 0.04 eV

reactant: C[C:3]1=[N:4]OCS1.O=CC(=[O:1])[CH2:2]O
product: C[C:3]1([O:1]/C(C=O)=[CH:2]\O)SCO[NH:4]1
bonds: broken C2–H5; formed O1–C3, H5–N4
barrier: 1.53 ± 0.04 eV
reaction energy: 0.08 ± 0.04 eV